Computed reactions, easiest found (gas phase, electronic energies; products apart, ions in contact; closed-shell steps only; from a machine-learned potential)

reactant: C=CCC([O-])C#N
product: C=CCC=O.[C-]#N
reaction energy: +0.2 ± 0.5 kcal/mol
barrier: 6.4 ± 0.5 kcal/mol

reactant: C=CCC([O-])C#N
product: N#CC1C[CH-]CO1
reaction energy: +25.7 ± 0.5 kcal/mol
barrier: 26.1 ± 0.5 kcal/mol

reactant: C=CCC([O-])C#N
product: C=[C-]CC(O)C#N
reaction energy: +26.1 ± 0.5 kcal/mol
barrier: 26.7 ± 0.5 kcal/mol

reactant: C=CCC([O-])C#N
product: C=C[CH-]C(O)C#N
reaction energy: +11.0 ± 0.5 kcal/mol
barrier: 33.8 ± 0.5 kcal/mol

reactant: C=CCC([O-])C#N
product: C=CC[C-](O)C#N
reaction energy: +18.9 ± 0.5 kcal/mol
barrier: 51.4 ± 0.5 kcal/mol

---

reactant: CC(=O)C(Cl)CCB(O)O
product: C[C@]1(OB(O)O)CC[C@@H]1Cl
reaction energy: -15.3 ± 0.7 kcal/mol
barrier: 47.6 ± 0.7 kcal/mol

reactant: CC(=O)C(Cl)CCB(O)O
product: C/C(O)=C\Cl.C=CB(O)O
reaction energy: +35.9 ± 0.7 kcal/mol
barrier: 57.5 ± 0.7 kcal/mol

reactant: CC(=O)C(Cl)CCB(O)O
product: CCC(Cl)C(=O)CB(O)O
reaction energy: -4.8 ± 0.7 kcal/mol
barrier: 70.9 ± 0.7 kcal/mol

reactant: CC(=O)C(Cl)CCB(O)O
product: C=C(O)C(Cl)CCB(O)O
reaction energy: +11.5 ± 0.7 kcal/mol
barrier: 71.0 ± 0.7 kcal/mol

reactant: CC(=O)C(Cl)CCB(O)O
product: C/C(O)=C(\Cl)CCB(O)O
reaction energy: +12.7 ± 0.7 kcal/mol
barrier: 71.7 ± 0.7 kcal/mol

---

reactant: O=CC(Cl)CCOc1ccccc1
product: O/C=C(/Cl)CCOc1ccccc1
reaction energy: +8.5 ± 0.9 kcal/mol
barrier: 60.3 ± 0.9 kcal/mol

reactant: O=CC(Cl)CCOc1ccccc1
product: O=CCC(Cl)C=O.c1ccccc1
reaction energy: +8.2 ± 0.9 kcal/mol
barrier: 105.5 ± 1.0 kcal/mol

reactant: O=CC(Cl)CCOc1ccccc1
product: O=C[C@H](Cl)[C@H]1COC2=CCC=C[C@@H]21
reaction energy: +18.1 ± 0.9 kcal/mol
barrier: 108.0 ± 0.9 kcal/mol

reactant: O=CC(Cl)CCOc1ccccc1
product: O=CC(Cl)CCOC1=C=CC=CC1
reaction energy: +70.6 ± 0.9 kcal/mol
barrier: 112.9 ± 0.9 kcal/mol

---

reactant: C=CC#C/C(F)=C\CC
product: C=CC=C=C(F)C1CC1
reaction energy: +9.8 ± 0.6 kcal/mol
barrier: 64.9 ± 2.1 kcal/mol

reactant: C=CC#C/C(F)=C\CC
product: CCC1CC=C=C=C1F
reaction energy: +33.7 ± 0.6 kcal/mol
barrier: 83.8 ± 2.1 kcal/mol

reactant: C=CC#C/C(F)=C\CC
product: C=C=C=C=C=CCC.F
reaction energy: +36.1 ± 0.7 kcal/mol
barrier: 86.0 ± 0.6 kcal/mol

reactant: C=CC#C/C(F)=C\CC
product: CCCC(F)=C=C1C=C1
reaction energy: +40.3 ± 0.6 kcal/mol
barrier: 88.2 ± 0.7 kcal/mol